Calculated relative energies of isomers, kJ/mol (gas phase, electronic energies; best shapes found; machine-learned potential, ±1.5 kJ/mol)

C/C=C(/S)OC=O  0
C/C=C(\O)SC=O  3
C/C=C1\OC(O)S1  55

CO[C@@H]1CO[C@@H](C)CO1  0
C/C=C/OC(CO)OC  53
C=CCOC(CO)OC  71
CO/C=C\OC(C)CO  75
CO/C=C/OC(C)CO  79